Computed reactions and their energies (electronic energies, gas phase; relative to separate molecules; machine-learned potential, ±4 kJ/mol)

F[C:2](c1nccs1)=[O:1].NC1(O)C[NH:3]C1 → NC1(O)C[N:3]([C:2](F)(c2nccs2)[OH:1])C1 (addition): broken N3-H4; formed O1-H4, C2-N3; reaction energy -52 kJ/mol

O=C(F)[c:1]1nc[cH:2]s1.OC1([NH2:3])CNC1 → O=C(F)[C@H:1]1N=C[C@H:2]([NH:3]C2(O)CNC2)S1 (addition): broken N3-H4; formed C1-H4, C2-N3; reaction energy 23 kJ/mol

O=C(F)c1n[cH:1][cH:2]s1.OC1([NH2:3])CNC1 → O=C(F)C1=N[CH:1]([NH:3]C2(O)CNC2)[CH2:2]S1 (addition): broken N3-H4; formed C1-N3, C2-H4; reaction energy 0 kJ/mol